[R]C=C=C with 1,3-butadiene ([4+2] cycloaddition): computed barriers for 6 substituents R (gas phase, no zero-point energy; relative to separate molecules; lowest routes found)

R = bromo: C=C=CBr.C=CC=C → C=C1CC=CCC1Br

barrier, kcal/mol
C=C=CC(=O)O.C=CC=C → C=C1CC=CCC1C(=O)O: 19.1 ± 0.4
C=C=CBr.C=CC=C → C=C1CC=CCC1Br: 23.2 ± 0.6
C=C=CP(C)C.C=CC=C → C=C1CC=CCC1P(C)C: 23.4 ± 0.7
C=C=CC.C=CC=C → C=C1CC=CCC1C: 24.5 ± 0.3
C=C=C.C=CC=C → C=C1CC=CCC1: 25.1 ± 0.3
C=C=CCC=C.C=CC=C → C=CCC1CC=CCC1=C: 25.4 ± 0.5